Computed reactions, easiest found (electronic energies, gas phase; products apart; closed-shell steps only)

**F[C@@]12N=C(Cl)[C@@H]1S2**

| product | reaction energy (kcal/mol) | barrier (kcal/mol) |
|---|---|---|
| FC1=N[C@]2(Cl)S[C@H]12 | -2.6 ± 0.5 | 19.0 ± 0.5 |
| Fc1nc(Cl)cs1 | -56.4 ± 0.5 | 30.3 ± 2.1 |
| FC1=NC(Cl)C1=S | -19.5 ± 0.5 | 49.2 ± 0.7 |


**CC1COCSC1=N**

| product | reaction energy (kcal/mol) | barrier (kcal/mol) |
|---|---|---|
| CC(C#N)COCS | 4.0 ± 0.6 | 60.0 ± 0.6 |
| CC1COCNC1=S | -7.5 ± 0.6 | 62.1 ± 0.7 |
| C=C(C)C(=N)SCO | 4.3 ± 0.6 | 71.7 ± 0.6 |
| CC(=C=N)COCS | 29.6 ± 0.6 | 72.4 ± 0.6 |
| CC(C=N)COC=S | 9.6 ± 0.6 | 85.4 ± 0.6 |
| CCCOCSC#N | 8.0 ± 0.6 | 101.0 ± 0.6 |
| CC1COCS1.[C-]#[NH+] | 30.7 ± 0.6 | 105.2 ± 0.6 |


**C=C1N=C(C)CC=C1C**

| product | reaction energy (kcal/mol) | barrier (kcal/mol) |
|---|---|---|
| Cc1ccc(C)c(C)n1 | -25.9 ± 0.6 | 59.0 ± 0.7 |